Easiest reactions found, calculated (gas phase, no zero-point energy; reactants and products apart; closed-shell steps only)

{"reactant": "NC[SiH2]OCc1ccc(C(F)(F)F)cc1", "reactions_kcal_mol": [{"product": "[NH3+]C[SiH-]OCc1ccc(C(F)(F)F)cc1", "barrier": 58.3, "reaction_energy": 43.6, "error": 1.1, "type": "[1,3] hydrogen shift"}]}


{"reactant": "CC#C[SiH2]OCS", "reactions_kcal_mol": [{"product": "C=S.CC#C[SiH2]O", "barrier": 42.8, "reaction_energy": 15.1, "error": 0.5}, {"product": "CC=C=[SiH]OCS", "barrier": 63.4, "reaction_energy": 26.4, "error": 0.5, "type": "[1,3] hydrogen shift"}, {"product": "CC1=C[SiH2]OCS1", "barrier": 64.4, "reaction_energy": -25.3, "error": 0.5}, {"product": "CC1=C[SiH2]OC1S", "barrier": 76.7, "reaction_energy": -24.8, "error": 2.1}]}


{"reactant": "CCC(=O)C(=S)OC(=O)F", "reactions_kcal_mol": [{"product": "CCC(=O)C(=O)SC(=O)F", "barrier": 23.5, "reaction_energy": -6.7, "error": 0.7, "type": "[1,3] shift of a group"}, {"product": "C/C=C1\\OC(O)(F)OC1=S", "barrier": 55.6, "reaction_energy": -2.5, "error": 0.7}, {"product": "C/C=C(/OC(=O)F)C(=O)S", "barrier": 60.6, "reaction_energy": -3.4, "error": 0.7}, {"product": "CCC1=C2OC(F)(OS2)O1", "barrier": 68.6, "reaction_energy": 67.0, "error": 0.7}, {"product": "C[C@@H]1S[C@H](OC(=O)F)C1=O", "barrier": 70.8, "reaction_energy": -1.4, "error": 2.1}, {"product": "C/C=C(\\O)C(=S)OC(=O)F", "barrier": 74.5, "reaction_energy": 1.3, "error": 0.7, "type": "[1,3] hydrogen shift"}, {"product": "C[C@@H]1C(=O)C(=S)O[C@]1(O)F", "barrier": 81.2, "reaction_energy": -7.0, "error": 0.7}]}


{"reactant": "CSCC(=O)[C@@H]1OC[C@H]1C", "reactions_kcal_mol": [{"product": "C=CCO/C=C(/O)CSC", "barrier": 64.6, "reaction_energy": 15.2, "error": 0.7}, {"product": "C=CC.CSCC(=O)C=O", "barrier": 66.7, "reaction_energy": 9.3, "error": 0.7, "type": "retro-[2+2] cycloaddition"}, {"product": "CSC[C@@H]1O[C@H]1[C@H](C)C=O", "barrier": 74.9, "reaction_energy": 5.2, "error": 0.8}, {"product": "CC1COC1.CSC=C=O", "barrier": 90.1, "reaction_energy": 31.0, "error": 0.7}, {"product": "CSCC(=O)/C=C(\\C)CO", "barrier": 93.1, "reaction_energy": -11.8, "error": 0.7}]}


{"reactant": "C1=NSCCN1.NC(=S)Cl", "reactions_kcal_mol": [{"product": "N=C(Cl)SC1NCCSN1", "barrier": 6.7, "reaction_energy": 0.6, "error": 0.7, "type": "addition"}, {"product": "NCCS/N=C\\NC(=S)Cl", "barrier": 40.1, "reaction_energy": 1.0, "error": 0.7}]}


{"reactant": "C=C1[SiH2]C1C.CN1CPC1", "reactions_kcal_mol": [{"product": "C[C@@H]1[SiH2][C@@H]1CCN1CPC1", "barrier": 85.1, "reaction_energy": -28.8, "error": 0.7, "type": "addition"}]}


{"reactant": "CC[C@@H](N)[C@H]1CO[C@@]1(C)O", "reactions_kcal_mol": [{"product": "CC[C@@H](N)[C@@H](CO)C(C)=O", "barrier": 25.8, "reaction_energy": -10.8, "error": 0.7}]}


{"reactant": "COCCO[SiH2]C(C)C", "reactions_kcal_mol": [{"product": "C=COC.CC(C)[SiH2]O", "barrier": 73.0, "reaction_energy": 8.2, "error": 0.6}, {"product": "CCO[SiH](OC)C(C)C", "barrier": 73.6, "reaction_energy": -45.6, "error": 0.6}, {"product": "C=CO[SiH2]C(C)C.CO", "barrier": 75.7, "reaction_energy": 13.8, "error": 0.6, "type": "loss of methanol"}, {"product": "C.CC(C)[SiH2]OCC=O", "barrier": 89.8, "reaction_energy": 0.0, "error": 2.1, "type": "loss of methane"}, {"product": "C.C=C[SiH2]OCCOC", "barrier": 91.5, "reaction_energy": 20.5, "error": 2.1, "type": "loss of methane"}, {"product": "COCC[SiH](O)C(C)C", "barrier": 115.3, "reaction_energy": -22.5, "error": 2.1}]}